Computed reactions and their energies (gas phase, no zero-point energy; products apart, ions in contact; closed-shell steps only; from a machine-learned potential)

product, reaction energy (eV)

Reactions of CCNCSC
C=NCC.CS	0.85 ± 0.02
CS.[CH2-]/[NH+]=C/C	2.27 ± 0.02
C=S.CCNC	1.23 ± 0.02
CC[NH+](C)C[S-]	0.96 ± 0.02
C=C.CSCN	0.90 ± 0.02

Reactions of C/N=N/C(C)(CNO)C(C)C
C=CC.CN/N=C(/C)CNO	0.96 ± 0.03
C/N=N/C(C)(C=N)C(C)C.O	-1.09 ± 0.03
C=NNC(C)(CNO)C(C)C	0.05 ± 0.03

Reactions of CC1=NN(C)CC1(C)N
C=C1NN(C)CC1(C)N	0.76 ± 0.03
C/C=N/N(C)CC(C)=N	0.85 ± 0.03

Reactions of C=C(C)[SiH2]OC(C)C(C)(C)N
C[C@@H]1CNC(C)(C)[C@H](C)O[SiH2]1	-0.30 ± 0.03
C=C(C)[SiH2]O.C=CC(C)(C)N	0.75 ± 0.03
C=C(C)[SiH2]O.C=C(N)C(C)C	0.58 ± 0.03

Reactions of CCOC#CON1[SiH2]C1C
CC1=N[SiH2]1.CCOC=C=O	-2.47 ± 0.03
C/C=N/[SiH2]C(=C=O)OCC	-4.62 ± 0.03
C=C.CC1[SiH2]N1OC=C=O	-0.55 ± 0.03

Reactions of CCNC(C)(C)C(C)C
C.CC/N=C(\C)C(C)C	0.45 ± 0.03

Reactions of C[C@@]1(N2CO2)CCNC[C@H]1Br
C[C@@]1(NC=O)CCNC[C@H]1Br	-2.98 ± 0.03

Reactions of CS[C@@H]1N[C@]1(O)S
C[SH+][CH-]NC(O)=S	0.66 ± 0.02
CSC(N)C(=O)S	-1.34 ± 0.02
CS.N=CC(O)=S	-0.43 ± 0.02
CSC(N)C(O)=S	-1.18 ± 0.02

Reactions of COC[N+]#C/C=C/C(C)(C)C
C=O.C=[N+]=C/C=C/C(C)(C)C	0.50 ± 0.03
C\[O+]=C/N=C/C=C/C(C)(C)C	-0.34 ± 0.03

Reactions of C/C=N/CC(N)=C=O
C[C@@H]1C(=O)[C@@]2(N)CN12	0.10 ± 0.02
CC1NCC(=N)C1=O	-0.97 ± 0.02

Reactions of CO[C@@H]1CC[C@]1(C=O)N=S
COC1CCC(C=O)=[N+]1[S-]	-1.51 ± 0.09
C/[O+]=C/CC/C(C=O)=N/[S-]	0.71 ± 0.09

Reactions of CC1(C)COC(N)O1
CC(C)(O)COC=N	0.17 ± 0.02
CC(C)(CO)O[C]N	1.20 ± 0.03
CC(C)(CO)OC=N	0.19 ± 0.02
CC(C)C=O.NC=O	0.08 ± 0.02
C=C(C)COC(N)O	0.54 ± 0.02